Calculated start, saddle point and product (gas phase, no zero-point energy; machine-learned potential, ±0.5 kcal/mol)

C[C@@H]1[C@@H](O)[C@]1(N)S → C[C@@H]1[C@@H](O)[C@]1([NH3+])[S-] ([1,3] hydrogen shift)

Reactant (Å):
C 1.85 0.40 -0.77
C 0.35 0.26 -0.68
C -0.42 0.89 0.45
O -1.67 1.47 0.19
C -0.36 -0.60 0.36
N -1.58 -1.28 0.06
S 0.71 -1.49 1.49
H 2.30 0.50 0.22
H 2.30 -0.46 -1.26
H 2.12 1.29 -1.34
H -0.18 0.26 -1.62
H 0.15 1.36 1.25
H -1.54 2.25 -0.35
H -2.27 -0.62 -0.26
H -1.44 -2.00 -0.64
H -0.23 -1.67 2.42

Transition state (Å), 30.1 kcal/mol above it:
C -0.40 -1.65 1.20
C -0.09 -0.82 -0.02
C 1.11 0.09 -0.05
O 1.76 0.32 -1.27
C -0.27 0.67 0.05
N -0.74 1.43 -1.13
S -0.94 1.66 1.37
H 0.15 -2.59 1.18
H -0.13 -1.11 2.10
H -1.46 -1.88 1.26
H -0.32 -1.27 -0.98
H 1.73 0.17 0.84
H 2.28 -0.46 -1.48
H 0.01 1.64 -1.79
H -1.50 0.97 -1.61
H -1.13 2.24 -0.20

Product (Å), at 18.2 kcal/mol:
C -0.34 -1.70 1.18
C -0.07 -0.79 0.02
C 1.08 0.19 0.02
O 1.69 0.48 -1.22
C -0.32 0.70 0.18
N -0.78 1.36 -1.10
S -1.02 1.51 1.55
H 0.27 -2.61 1.11
H -0.12 -1.19 2.11
H -1.39 -1.98 1.20
H -0.27 -1.19 -0.97
H 1.72 0.28 0.89
H 2.25 -0.26 -1.45
H -0.16 1.14 -1.89
H -1.74 1.11 -1.28
H -0.76 2.36 -0.89

Changing bonds at start, saddle and product (Å; atoms numbered as listed): S7–H16 1.34, 1.69, 2.60; N6–H16 2.74, 1.29, 1.02